Loss of hydrogen cyanide: 10 computed examples (electronic energies, gas phase; closed-shell steps only)

barrier in kcal/mol
C=NOC1=C=NCS1>>C#N.O=C1C=NCS1  11.3 ± 0.6
N=CSC(=C=C=O)C=O>>C#N.O=C=CC(=S)C=O  16.0 ± 0.6
C=NSC(=C=C(C)Cl)OCBr>>C#N.C/C(Cl)=C\C(=S)OCBr  25.4 ± 0.8
CO[SiH]1N=COCCO1>>C#N.CO[SiH]1OCCO1  40.8 ± 0.6
C=CC(CCl)(N=C)OC>>C#N.C/C=C(\CCl)OC  42.1 ± 0.6
CCC(CC)=C(N)SC#N>>C#N.C/C=C(\CC)C(N)=S  47.4 ± 0.7
CO/C=C(\C)C=N>>C#N.C/C=C/OC  79.5 ± 0.5
CN=C=NC#N>>C#N.C=NC#N  84.5 ± 0.5
CO/C=C(\C)C=N>>C#N.C/C=C\OC  100.1 ± 2.1
CCC(F)CC=N>>C#N.CCC(C)F  101.2 ± 0.5